Loss of ethylene, calculated reaction energy (gas phase, electronic energies; products apart; closed-shell steps only; ±0.7 kcal/mol)

(reaction energy; kcal/mol)
CC(=S)B1CCOC1 | C=C.CC(=S)B1CO1 | 21.0
CCP1C(=S)CC(C)N=C1F | C=C.CC1CC(S)=PC(F)=N1 | 30.7
CCN=C=C(CF)OCC | C=C.CC/N=C\C(=O)CF | 3.2
CCC(=C=CO)C(C)OC | C=C.COC(C)C#CCO | 30.7
CCP1C(=S)CC(C)N=C1F | C=C.CC1CC(=S)P=C(F)N1 | 29.8
C=CC(CC)/N=C(/C)N | C=C.C=C/C=N\C(C)N | 37.3